Isomers, calculated energies in kJ/mol (gas phase, no zero-point energy; best shapes found)

C/C=C1/N=C(O)C=C1N=O < C/C(O)=C1\[NH+]=C=C\C1=N/[O-] < C/C(O)=C1/N=C=C/C1=N/O < CC(O)C1=C(N=O)C=C=N1
0, 158 ± 9, 232 ± 9, 262 ± 9

---

FCC1=CN=CC1 < F/C=C1\C=NCC1 < F[C@@H]1[C@H]2CC=N[C@@H]12 < [C-]#[N+]CC/C=C/F < C/C=N\C=C=CF
0, 8 ± 2, 51 ± 2, 87 ± 2, 158 ± 2